Calculated reaction path (electronic energies, gas phase; ±0.02 eV)

CCNC(N)(S)NO → CCN/C(N)=N\O.S (loss of hydrogen sulfide)

Start (Å)
C 1.99 1.32 0.17
C 1.45 0.32 -0.85
N 0.43 -0.62 -0.40
C -0.84 -0.15 0.01
N -1.32 0.84 -0.92
S -0.92 0.71 1.68
N -1.76 -1.30 0.02
O -1.26 -2.28 0.94
H 1.23 2.06 0.44
H 2.84 1.84 -0.26
H 2.31 0.82 1.09
H 1.06 0.86 -1.71
H 2.28 -0.30 -1.21
H 0.79 -1.27 0.29
H -2.21 1.21 -0.62
H -1.43 0.40 -1.82
H -0.92 -0.44 2.37
H -2.61 -0.98 0.46
H -1.09 -3.03 0.37

Saddle point (Å), 0.61 eV above the start
C 1.74 1.44 0.42
C 1.56 0.39 -0.67
N 0.56 -0.62 -0.36
C -0.74 -0.40 -0.45
N -1.22 0.63 -1.21
S -1.58 0.67 1.78
N -1.62 -1.48 -0.32
O -0.97 -2.56 0.34
H 0.82 1.99 0.61
H 2.52 2.14 0.11
H 2.03 0.99 1.36
H 1.29 0.84 -1.62
H 2.49 -0.15 -0.83
H 0.80 -1.38 0.25
H -0.84 1.52 -0.93
H -2.23 0.66 -1.19
H -1.22 -0.24 2.70
H -2.34 -1.17 0.33
H -1.05 -3.28 -0.29

Product (Å), -0.37 eV from the start
C 1.65 1.34 0.61
C 1.67 0.40 -0.59
N 0.73 -0.69 -0.49
C -0.57 -0.62 -0.86
N -0.98 0.52 -1.55
S -2.33 0.74 1.93
N -1.44 -1.55 -0.66
O -0.78 -2.66 -0.04
H 0.66 1.77 0.76
H 2.37 2.15 0.48
H 1.91 0.80 1.52
H 1.45 0.95 -1.51
H 2.66 -0.03 -0.71
H 0.96 -1.49 0.08
H -0.84 1.36 -1.01
H -1.96 0.43 -1.79
H -1.46 0.20 2.80
H -2.20 -0.29 1.07
H -1.49 -3.31 -0.00

Changing bonds at start, saddle and product (Å; atoms numbered as listed): C4–S6 1.88, 2.61, 3.57; N7–H18 1.02, 1.02, 2.28; S6–H18 2.69, 2.46, 1.35